Calculated reaction path (gas phase, electronic energies; ±3 kJ/mol)

CO/C(C)=C(\O)C(C)(C)N=O → C=C(OC)C1(O)N(O)C1(C)C

24
reactant, positions in Å
C -1.51 2.91 0.62
O -0.32 2.35 0.08
C -0.42 0.99 -0.21
C -1.48 0.59 -1.18
C 0.52 0.23 0.36
O 1.47 0.79 1.17
C 0.70 -1.26 0.17
C 1.49 -1.86 1.33
C 1.34 -1.60 -1.17
N -0.66 -1.89 0.36
O -0.94 -2.73 -0.46
H -1.27 3.93 0.89
H -2.32 2.90 -0.10
H -1.82 2.36 1.51
H -1.49 1.29 -2.01
H -2.47 0.59 -0.72
H -1.31 -0.41 -1.57
H 1.28 1.74 1.16
H 2.50 -1.44 1.35
H 1.01 -1.64 2.28
H 1.56 -2.94 1.20
H 1.51 -2.67 -1.25
H 0.72 -1.28 -2.00
H 2.30 -1.09 -1.23

24
transition state, 138 kJ/mol above the reactant
C -2.08 2.24 0.90
O -0.72 2.23 0.46
C -0.36 1.12 -0.28
C -1.12 0.72 -1.38
C 0.63 0.36 0.36
O 1.19 0.89 1.47
C 0.99 -1.06 0.08
C 2.01 -1.60 1.06
C 1.27 -1.53 -1.32
N -0.38 -1.29 0.64
O -1.27 -1.53 -0.30
H -2.17 3.08 1.57
H -2.76 2.37 0.06
H -2.30 1.31 1.42
H -0.61 0.25 -2.21
H -1.94 1.37 -1.67
H -1.52 -0.52 -0.84
H 0.68 1.69 1.67
H 2.99 -1.15 0.88
H 1.72 -1.40 2.08
H 2.09 -2.68 0.92
H 1.32 -2.62 -1.33
H 0.53 -1.24 -2.05
H 2.24 -1.15 -1.64

24
product, 55 kJ/mol relative to the reactant
C -2.15 1.67 1.13
O -1.04 2.21 0.39
C -0.32 1.30 -0.35
C -0.18 1.49 -1.66
C 0.34 0.26 0.50
O 0.94 0.82 1.61
C 0.88 -1.05 0.05
C 1.98 -1.65 0.88
C 0.91 -1.50 -1.39
N -0.42 -1.00 0.79
O -1.57 -1.20 -0.02
H -2.51 2.47 1.76
H -2.93 1.34 0.45
H -1.84 0.82 1.75
H 0.48 0.88 -2.25
H -0.70 2.31 -2.13
H -1.51 -0.61 -0.78
H 0.46 1.63 1.82
H 2.95 -1.39 0.46
H 1.94 -1.29 1.91
H 1.88 -2.73 0.88
H 1.01 -2.59 -1.40
H 0.03 -1.25 -1.96
H 1.78 -1.08 -1.89

Changing bonds at start, saddle and product (Å; atoms numbered as listed): C4–H17 1.08, 1.41, 2.63; C5–N10 2.43, 1.95, 1.49; O11–H17 2.60, 1.18, 0.97